[1,3] hydrogen shift: 25 computed examples (electronic energies, gas phase; closed-shell steps only)

(reaction energy, barrier; kcal/mol)
NCCC=[OH+]>>[NH2+]=CCCO  -28.3 ± 0.3  20.2 ± 0.3
O=C1COC/C1=[NH+]/S[O-]>>O=C1COC/C1=N/SO  -11.0 ± 0.6  25.7 ± 0.6
CC[C@H](C)[C@@](C)(N)S>>CC[C@H](C)[C@@](C)([NH3+])[S-]  20.1 ± 0.6  29.3 ± 0.6
[OH+]=CCCF>>OCC[CH+]F  27.9 ± 0.3  39.5 ± 0.3
C=C(O)OC(O)/N=C/F>>CC(=O)OC(O)/N=C/F  -28.2 ± 0.6  50.9 ± 0.6
CC(=S)[SiH]1CCC1>>CC(S)=[Si]1CCC1  19.8 ± 0.5  53.5 ± 2.1
N=C1CNC(N)=C1F>>N=C1C[NH2+]C([NH-])=C1F  30.4 ± 0.6  57.7 ± 0.6
C=C(NC(N)CN)ON>>C/C(=N/C(N)CN)ON  -6.1 ± 0.6  59.6 ± 0.6
CC(=O)OC(CC=O)P(C)C>>CC(=O)OC(/C=C/O)P(C)C  6.7 ± 0.8  65.7 ± 0.8
CC(=O)NC(C)OC(C)=O>>C=C(O)NC(C)OC(C)=O  24.0 ± 0.7  67.3 ± 0.7
C=C1N=C(Cl)CCC1=O>>C=C1N=C(Cl)CC=C1O  5.0 ± 0.6  67.7 ± 0.7
C#CCC(OC(C)=O)[N+](=O)[O-]>>C#CC/C(OC(C)=O)=[N+](/[O-])O  18.6 ± 0.8  68.5 ± 0.8
CC(=O)OC(C)C(C)=O>>CC(=O)O/C(C)=C(\C)O  13.2 ± 0.4  70.9 ± 0.4
CC#CC(C=O)CC=O>>CC#CC(C=O)/C=C/O  10.1 ± 0.4  70.9 ± 0.4
CC(=[OH+])C(C)C>>C=C([OH2+])C(C)C  29.8 ± 0.2  72.3 ± 0.3
C#CC(C)=[OH+]>>C#CC(=C)[OH2+]  27.3 ± 0.2  72.3 ± 0.2
CC(C)=CC1(N)CC1>>CC(C)=CC1([NH3+])[CH-]C1  71.1 ± 0.6  73.0 ± 0.6
CC(=O)OC(C)[SiH3]>>C=C(O)OC(C)[SiH3]  27.9 ± 0.5  74.6 ± 0.5
CC(=O)CC(C)OC(C)=O>>C=C(O)OC(C)CC(C)=O  26.2 ± 0.4  75.0 ± 0.4
CC(=O)OC(CF)CCN>>C=C(O)OC(CF)CCN  27.6 ± 0.7  75.7 ± 0.7
CC(=O)OC(CC(F)F)OC(F)(F)F>>C=C(O)OC(CC(F)F)OC(F)(F)F  26.4 ± 1.0  76.7 ± 1.0
CC(=O)OCC(F)OC(C)=O>>C=C(O)OC(F)COC(C)=O  26.4 ± 0.8  76.8 ± 0.8
CC(=O)OC([SiH3])CS>>C=C(O)OC([SiH3])CS  30.2 ± 0.6  77.0 ± 0.6
CSCC(OC(C)=O)c1ccc(N)cc1>>CSCC(OC(C)=O)C1=CCC(=N)C=C1  26.9 ± 1.1  83.2 ± 1.1
Nc1ccc(CC=[OH+])cc1>>N=C1C=CC(CC=[OH+])=CC1  36.1 ± 0.7  83.6 ± 0.7